Calculated relative energies of isomers, kJ/mol (gas phase, electronic energies; best shapes found; ±2 kJ/mol)

CC(Cl)C(=O)[S-]  0
CS/C([O-])=C\Cl  126
CO/C([S-])=C/Cl  154
[CH2-]SC(=O)CCl  223
CS/C(O)=[C-]\Cl  287
CSO/[C-]=C/Cl  401

---

CCC(=S)C(=O)O  0
C/C=C(/C=O)SO  119
CCC(=C=O)SO  125
O=CC1(SO)CC1  156
CCC1C(=O)S1=O  220

---

CC1(C)COC(C)(Cl)O1  0
C=C(C)COC(C)(O)Cl  71
C=C(Cl)OC(C)(C)CO  114

---

C=C(CS)C(=O)CCS  0
CC1(/C(O)=C/CS)CS1  28
C=C1CSC1(O)CCS  40
C=C(CS)/C(O)=C/CS  42
OC(CCS)=C1CSC1  51
C[C@@]1(CS)C(=O)[C@H]1CS  101

---

COCO/C(C=N)=[O+]\C  0
CO/C(=C/N)O/C=[O+]/C  37
C=[O+]COC(C=N)OC  158
COC[OH+]C1(OC)C=N1  229

---

CN1CC=CCS1  0
C/N=C/C=C\CS  7
CNC/C=C\C=S  30
C=CCCSN=C  45
C=C/C=C\N(C)S  69
CN1CC=C[CH-][SH+]1  185